Retro-[4+2] cycloaddition: 6 computed examples (gas phase, no zero-point energy; products apart; closed-shell steps only)

barrier, reaction energy in kcal/mol
C[C@H]1OC(P)=C(C=O)O[C@@H]1[SiH3]>>C/C=C/[SiH3].O=CC(=O)C(=O)P  54.2 ± 0.8  +21.1 ± 0.8
CB1OCC=C=C1O>>C=CC#CO.CB=O  26.9 ± 0.6  +3.6 ± 0.6
C1OONC2(CO2)S1>>C=O.O=[NH+]C1([S-])CO1  11.3 ± 0.6  -0.6 ± 0.6
NC1CCCC=C1Br>>C=C.C=C/C(Br)=C/N  63.5 ± 0.6  +39.1 ± 0.6
CC(S)N1C=CSN=C1F>>CC(S)/N=C/C=S.N#CF  59.4 ± 0.8  +39.3 ± 0.7
CC1=COC(C)=C(C)C1>>C=C(C)C=O.CC#CC  72.0 ± 0.4  +41.6 ± 0.4